Calculated reactions and barriers (electronic energies, gas phase; products apart; ±0.3 kcal/mol)

reactant: C=C1N[CH2:1][S:2]1
product: C=C([NH+]=[CH2:1])[S-:2]
bonds: broken C1–S2
reaction energy: +13.6 kcal/mol
barrier: 29.7 kcal/mol

reactant: C=[C:1]1[NH:2][CH2:3][S:4]1
product: C=[C:1]=[NH:2].[CH2:3]=[S:4]
bonds: broken C1–S4, N2–C3
reaction energy: +26.8 kcal/mol
barrier: 44.1 kcal/mol

reactant: C1SC(=[CH2:1])[NH:2]1
product: C1SC([CH3:1])=[N:2]1
bonds: broken N2–H3; formed C1–H3
reaction energy: -11.9 kcal/mol
barrier: 63.8 kcal/mol